Calculated start, saddle point and product (electronic energies, gas phase; machine-learned potential, ±0.8 kcal/mol)

C[C@@]1(N)C(=S)N=N[C@@H]1C=O → CC1(N)C=COC1=S.N#N (loss of nitrogen)

Reactant (Å):
C -1.74 0.30 0.35
C -0.34 -0.06 -0.15
N -0.37 -1.40 -0.70
C 0.12 1.05 -1.08
S -0.15 1.22 -2.65
N 0.87 2.01 -0.30
N 1.14 1.54 0.83
C 0.67 0.13 0.98
C 1.93 -0.72 0.86
O 2.41 -1.01 -0.20
H -1.75 1.28 0.82
H -2.43 0.31 -0.49
H -2.06 -0.45 1.07
H 0.51 -1.60 -1.18
H -1.10 -1.45 -1.40
H 0.25 0.03 1.98
H 2.40 -1.03 1.81

Transition state (Å), 29 kcal/mol above it:
C -1.71 0.39 0.38
C -0.36 -0.19 -0.04
N -0.59 -1.52 -0.62
C 0.25 0.71 -1.13
S 0.06 0.87 -2.68
N 0.86 2.11 -0.12
N 1.01 1.86 0.98
C 0.61 -0.28 1.09
C 1.93 -0.52 0.66
O 2.22 -0.41 -0.54
H -1.62 1.40 0.76
H -2.39 0.40 -0.48
H -2.13 -0.25 1.14
H 0.31 -1.93 -0.85
H -1.08 -1.40 -1.51
H 0.28 -0.40 2.11
H 2.72 -0.70 1.40

Product (Å), at -52 kcal/mol:
C -1.53 0.31 0.29
C -0.37 -0.62 -0.02
N -0.91 -1.89 -0.51
C 0.59 0.06 -1.01
S 0.28 0.51 -2.53
N 0.94 3.68 -0.30
N 1.39 3.15 0.55
C 0.54 -0.82 1.15
C 1.73 -0.32 0.86
O 1.80 0.22 -0.43
H -1.17 1.27 0.66
H -2.11 0.49 -0.61
H -2.17 -0.15 1.05
H -0.15 -2.52 -0.72
H -1.40 -1.71 -1.38
H 0.26 -1.28 2.08
H 2.65 -0.23 1.41

Bond lengths, start to saddle to product (Å; atoms in order): C4-N6 1.45, 1.83, 3.71; N7-C8 1.49, 2.17, 4.11; C4-O10 3.20, 2.34, 1.35


O=C1C=CC(=O)C(C(F)F)=C1.[Cl-] → O=C1C=CC(=O)C(=C(F)F)C1.[Cl-] (hydrogen shift, carried by another molecule)

Reactant (Å):
O 2.06 -1.16 -0.06
C 1.02 -0.64 0.29
C 0.34 -1.02 1.55
C -0.99 -0.94 1.67
C -1.82 -0.34 0.61
O -3.04 -0.32 0.70
C -1.12 0.27 -0.53
C 0.21 0.19 -0.65
C 0.97 0.83 -1.77
F 1.16 -0.06 -2.79
F 0.26 1.86 -2.30
H 0.98 -1.45 2.31
H -1.51 -1.29 2.55
H -1.72 0.83 -1.23
H 1.94 1.20 -1.43
Cl 1.61 1.75 1.34

Transition state (Å), 33 kcal/mol above it:
O 2.17 -1.07 0.07
C 0.97 -0.88 0.18
C 0.20 -1.64 1.18
C -1.11 -1.41 1.38
C -1.88 -0.42 0.59
O -3.11 -0.31 0.82
C -1.17 0.31 -0.39
C 0.20 0.11 -0.63
C 0.92 0.92 -1.50
F 2.03 0.52 -2.14
F 0.23 1.72 -2.34
H 0.76 -2.36 1.75
H -1.67 -1.95 2.13
H -1.72 1.02 -0.99
H 1.52 2.06 -0.29
Cl 2.02 3.08 0.45

Product (Å), at 10 kcal/mol:
O 2.46 -0.77 0.02
C 1.29 -0.48 0.19
C 0.55 -1.03 1.35
C -0.79 -1.13 1.38
C -1.63 -0.43 0.39
O -2.83 -0.64 0.30
C -0.94 0.64 -0.41
C 0.46 0.25 -0.80
C 0.93 0.56 -2.00
F 2.13 0.30 -2.47
F 0.23 1.20 -2.92
H 1.17 -1.48 2.11
H -1.31 -1.66 2.16
H -1.56 0.92 -1.26
H -0.83 1.49 0.29
Cl 1.05 1.92 1.91

Changing bonds at start, saddle and product (Å; atoms numbered as listed): C9-H15 1.09, 1.77, 3.03; C7-H15 3.32, 3.21, 1.10